Loss of hydrogen bromide, calculated reaction energy and barrier (electronic energies, gas phase; products apart; closed-shell steps only; machine-learned potential)

reaction energy, barrier in kcal/mol
C[C@H]1N[C@](S)(Br)[Si@](C)(F)O1 | Br.C[C@H]1N=C(S)[Si@](C)(F)O1 | 8.1 ± 0.7 | 16.2 ± 0.7
N[C@H](Br)[C@H]1CC1=O | Br.N/C=C/C=C=O | 0.0 ± 0.5 | 18.8 ± 0.6
COC(C)(Br)NS | Br.C=C(NS)OC | 21.3 ± 0.5 | 19.9 ± 0.5
CSCC(O)(O)Br | Br.CSCC(=O)O | -2.0 ± 0.5 | 20.6 ± 0.5
OC1(Br)CN1[SiH3] | Br.O=C1CN1[SiH3] | 8.6 ± 0.5 | 22.0 ± 0.5
N[C@H](Br)[C@H]1CC1=O | Br.N=CC1CC1=O | 18.4 ± 0.5 | 29.5 ± 0.5
C[C@](F)(Br)[C@H](ON)SN | Br.C=C(F)C(ON)SN | 21.9 ± 0.6 | 46.5 ± 0.6
C[C@H]1CC(=S)[C@]1(C)Br | Br.C=C1C(=S)CC1C | 21.1 ± 0.6 | 51.1 ± 2.1
C/N=C(/C(C)C)C(C)Br | Br.C=N/C(=C\C)C(C)C | 20.2 ± 0.7 | 54.6 ± 0.7
C/N=C(/C(C)C)C(C)Br | Br.C=C/C(=N\C)C(C)C | 20.4 ± 0.7 | 55.6 ± 0.6
CC(C)P(Br)CO | Br.CC(C)/P=C/O | 36.6 ± 0.5 | 61.3 ± 0.5
C=C(Br)C1CO1 | Br.C#CC1CO1 | 34.8 ± 0.5 | 72.3 ± 0.4